Hydrogen transfer between molecules: 6 computed examples (electronic energies, gas phase; relative to the pair in contact; products in contact; ±3 kJ/mol)

(reaction energy, barrier; kJ/mol)
C=[N+]([O-])[O-].CCC=C=O | CCC#C[O-].C[N+](=O)[O-] | +19 | 55
C/C=C/S(C)(=O)=O.C=[N+]([O-])[O-] | C=CC=S(C)(=O)[O-].C=[N+]([O-])O | +88 | 94
C/C=C/S(C)(=O)=O.C=[N+]([O-])[O-] | CC=C=S(C)(=O)[O-].C[N+](=O)[O-] | +78 | 105
C=[N+]([O-])[O-].CC(=O)/C=C/[Si](C)(C)C | C=C([O-])/C=C/[Si](C)(C)C.C=[N+]([O-])O | +103 | 105
C/C=C/S(C)(=O)=O.C=[N+]([O-])[O-] | C=S(=O)([O-])/C=C/C.C[N+](=O)[O-] | +78 | 108
C=CC(N)=O.C=[N+]([O-])[O-] | C=C=C(N)[O-].C[N+](=O)[O-] | +165 | 169